Easiest reactions found, calculated (gas phase, electronic energies; reactants and products apart; closed-shell steps only)

Reactions of CC(CN)/C(F)=C/O

| product | reaction energy (kcal/mol) | barrier (kcal/mol) | kind |
|---|---|---|---|
| C/C=C(/F)CO.C=N | 26 ± 1 | 58 ± 1 |  |
| CC(C=C=O)CN.F | 5 ± 1 | 61 ± 1 | loss of hydrogen fluoride |
| C[C@@H](CN)[C@H](F)[C]O | 42 ± 1 | 64 ± 1 | [1,2] hydrogen shift |
| CC(=C=CO)CN.F | 25 ± 1 | 65 ± 1 | loss of hydrogen fluoride |
| C=C(C)/C(F)=C/O.N | 10 ± 1 | 68 ± 1 | loss of ammonia |
| NC[C@@H]1C[C@@]1(F)CO | 11 ± 1 | 87 ± 2 |  |
| C=N.CC/C(F)=C/O | 22 ± 1 | 107 ± 1 |  |

Reactions of CSN(C)CCBr

| product | reaction energy (kcal/mol) | barrier (kcal/mol) | kind |
|---|---|---|---|
| C=S.CNCCBr | 18 ± 1 | 53 ± 1 |  |
| CSN(C)C(C)Br | -8 ± 1 | 54 ± 1 |  |
| Br.C=CN(C)SC | 16 ± 1 | 59 ± 1 | loss of hydrogen bromide |
| C=CBr.CNSC | 22 ± 1 | 68 ± 1 |  |

Reactions of CC(=C=CO)C(C)O

| product | reaction energy (kcal/mol) | barrier (kcal/mol) | kind |
|---|---|---|---|
| CC#CCO.CC=O | 16 ± 1 | 46 ± 1 | loss of acetaldehyde |
| C/C(=C/C=O)C(C)O | -24 ± 1 | 49 ± 1 | [1,3] hydrogen shift |
| C=CO.CC#CCO | 25 ± 1 | 64 ± 1 |  |
| C/C=C(C)\C(O)=C\O | -18 ± 1 | 71 ± 1 | [1,3] shift of a group |
| C=CC(C)=C=CO.O | 11 ± 1 | 71 ± 1 | loss of water |
| CC1=C(CO)OC1C | -2 ± 1 | 79 ± 1 |  |
| CC1=C[C@@H](O)O[C@H]1C | -31 ± 1 | 80 ± 1 |  |
| CC1=C[C@@H](O)O[C@@H]1C | -31 ± 1 | 82 ± 1 |  |
| C.CC(O)C#CC=O | 16 ± 1 | 82 ± 1 | loss of methane |
| CC=C=CO.CC=O | 16 ± 1 | 86 ± 1 | loss of acetaldehyde |
| C.CC(=C=CO)C=O | 8 ± 1 | 94 ± 1 | loss of methane |

Reactions of C1=NC2=C(CS2)O1.CC/C(F)=C/S

| product | reaction energy (kcal/mol) | barrier (kcal/mol) | kind |
|---|---|---|---|
| CC[C@@](F)(C=S)[C@]12N=CO[C@H]1CS2 | -39 ± 1 | 14 ± 1 | addition |
| CC[C@@](F)(C=S)[C@]12CS[C@H]1N=CO2 | -39 ± 1 | 19 ± 1 | addition |

Reactions of N[C@@H]1CON2C[C@@]12N

| product | reaction energy (kcal/mol) | barrier (kcal/mol) | kind |
|---|---|---|---|
| N=C1CNOCC1N | -15 ± 1 | 56 ± 1 |  |
| N[C@H](CO)[C@]1(N)C=N1 | -17 ± 1 | 59 ± 2 |  |

Reactions of CCCB(C)C(C)ON

| product | reaction energy (kcal/mol) | barrier (kcal/mol) | kind |
|---|---|---|---|
| C=CC.CBC(C)ON | 33 ± 1 | 31 ± 1 | loss of propene |
| CCCB(ON)C(C)C | -32 ± 1 | 39 ± 1 |  |
| C=CON.CBCCC | 31 ± 1 | 40 ± 1 |  |
| CCC/[B-](C)=C(/C)O[NH3+] | 48 ± 1 | 51 ± 1 | [1,3] hydrogen shift |

Reactions of C=CON(C)CC(N)OC

| product | reaction energy (kcal/mol) | barrier (kcal/mol) | kind |
|---|---|---|---|
| C=NCC(N)OC.CC=O | -26 ± 1 | 30 ± 1 | loss of acetaldehyde |
| C/N=C/C(N)OC.CC=O | -29 ± 1 | 31 ± 1 | loss of acetaldehyde |
| C/N=C\C(N)OC.CC=O | -24 ± 1 | 37 ± 1 | loss of acetaldehyde |
| CO[C@@]1(N)CN(C)O[C@@H]1C | -18 ± 1 | 94 ± 1 |  |

Reactions of C[C@@]1(Cl)N=NON(F)[C@H]1NN

| product | reaction energy (kcal/mol) | barrier (kcal/mol) | kind |
|---|---|---|---|
| C/C(Cl)=C\NN.N#N.O=NF | -68 ± 1 | 5 ± 1 |  |
| C/C(Cl)=N\N=O.NN/C=N/F | -5 ± 1 | 45 ± 1 | retro-[4+2] cycloaddition |